Isomers, calculated energies in kJ/mol (gas phase, electronic energies; best shapes found; from a machine-learned potential)

isomer,energy
O=C1S[C@@]2(F)CCC[C@@H]1C2,0
O=C(S)C1CCC=C(F)C1,74 ± 3
O=C(S)C1C=C(F)CCC1,74 ± 3
OC(=S)C1CCC=C(F)C1,84 ± 3

isomer,energy
C=CC(=O)SC#N,0
O=C=CCN=C=S,15 ± 2
N#CSC1CC1=O,118 ± 2

isomer,energy
CC(=O)CSC/N=C/C(=O)Cl,0
C[C@@]12CSCN1[C@@H](C(=O)Cl)O2,2 ± 3
CC1(O/C=C(/O)Cl)CSC=N1,33 ± 3

isomer,energy
CC1CCSPN1,0
C[C@@H]1NPS[C@H]1C,4 ± 2
C=CC(C)SPN,65 ± 2
C[C@H](N)[C@@]1(C)PS1,71 ± 2
C[C@H]([S-])[C@H](C)[NH+]=P,248 ± 9